Hydrogen shift, carried by another molecule, calculated barrier and reaction energy (electronic energies, gas phase; reactants and products apart; closed-shell steps only; machine-learned potential, ±4 kJ/mol)

(barrier, reaction energy; kJ/mol)
O/C(F)=C/P.O=C1CC(S)C1>>O=C(F)CP.O=C1CC(S)C1  124  -98
CCOCCBr.N=C=C(O)Br>>CCOCCBr.N#CC(O)Br  121  -123
C=C1CC1CC.NC(=S)c1ccno1>>C=C1CC1CC.N=C(S)c1ccno1  260  +54
CC(=N)/C(C)=C/N1OO1.N#CNOCO>>CC(=N)/C(C)=C/N1OO1.N=C=NOCO  271  +22